Lowest calculated barriers found (gas phase, no zero-point energy; reactants and products apart; closed-shell steps only; from a machine-learned potential)

From O=C1CNC2CCN2C1
1. O=C1C/N=C/CCNC1; barrier 59.5 ± 0.6 kcal/mol; ΔE 1.1 ± 0.7 kcal/mol
2. C=CNCC(=O)CN=C; barrier 62.6 ± 2.1 kcal/mol; ΔE 6.5 ± 0.6 kcal/mol
3. OC1=CNC2CCN2C1; barrier 68.8 ± 0.6 kcal/mol; ΔE 9.0 ± 0.6 kcal/mol
4. C=C(O)CN1CCC1=N; barrier 70.2 ± 0.7 kcal/mol; ΔE -2.8 ± 0.7 kcal/mol
5. C=C.O=C1CN=CNC1; barrier 77.2 ± 2.1 kcal/mol; ΔE 4.1 ± 0.7 kcal/mol
6. C=NC1CCN1CC=O; barrier 81.5 ± 0.6 kcal/mol; ΔE 17.1 ± 0.7 kcal/mol
7. CCN1C=NCC(=O)C1; barrier 105.7 ± 0.7 kcal/mol; ΔE -18.3 ± 0.6 kcal/mol

* * *

From C=C1/C(=N/C)CC1C
1. C=NC1=C(C)C(C)C1; barrier 71.8 ± 0.6 kcal/mol; ΔE -0.2 ± 0.6 kcal/mol
2. C=C(C)C(C)=C=NC; barrier 88.5 ± 0.6 kcal/mol; ΔE -0.2 ± 0.6 kcal/mol

* * *

From C/N=C(\N)C1(PC)CO1
1. C/N=C(N)/C(CO)=P\C; barrier 49.0 ± 0.6 kcal/mol; ΔE -11.5 ± 0.6 kcal/mol
2. C/N=C(\N)C(C=O)PC; barrier 49.4 ± 2.1 kcal/mol; ΔE -21.4 ± 0.6 kcal/mol
3. C=[O+][C-](PC)/C(N)=N/C; barrier 51.1 ± 2.1 kcal/mol; ΔE 37.7 ± 0.6 kcal/mol
4. C/N=C(\N)C(=P)COC; barrier 91.6 ± 2.1 kcal/mol; ΔE 3.1 ± 0.6 kcal/mol

* * *

From C/C=C/C(=C\O)CO
1. CC/C=C(\C=O)CO; barrier 28.5 ± 0.3 kcal/mol; ΔE -8.1 ± 0.3 kcal/mol
2. CC/C=C(/C=O)CO; barrier 57.1 ± 0.3 kcal/mol; ΔE -10.0 ± 0.3 kcal/mol
3. C=C(C=O)/C=C/C.O; barrier 67.5 ± 0.3 kcal/mol; ΔE 0.7 ± 0.3 kcal/mol
4. CC1C/C(=C\O)CO1; barrier 73.0 ± 0.3 kcal/mol; ΔE -8.0 ± 0.3 kcal/mol
5. C/C=C/C=C\O.C=O; barrier 76.1 ± 0.4 kcal/mol; ΔE 18.4 ± 0.3 kcal/mol

* * *

From CC1=C(F)C(C)(F)NC1
1. CC1=NCC(C)=C1F.F; barrier 33.0 ± 0.6 kcal/mol; ΔE 5.3 ± 0.6 kcal/mol
2. C=C(F)/C(F)=C(/C)CN; barrier 75.1 ± 0.6 kcal/mol; ΔE 21.4 ± 0.6 kcal/mol
3. C/C(F)=N/C/C(C)=C/F; barrier 86.7 ± 0.7 kcal/mol; ΔE 10.7 ± 0.6 kcal/mol
4. C.Cc1c[nH]c(F)c1F; barrier 89.6 ± 0.6 kcal/mol; ΔE 15.5 ± 0.6 kcal/mol
5. C.CC1=C(F)C(F)=NC1; barrier 104.1 ± 0.6 kcal/mol; ΔE 14.7 ± 0.6 kcal/mol

* * *

From CC1=CCN(C)C(C)=C1
1. C=C/C(C)=C\C(C)=N\C; barrier 35.7 ± 0.6 kcal/mol; ΔE 15.0 ± 0.6 kcal/mol
2. CC1=CC(C)N(C)C=C1; barrier 52.4 ± 0.6 kcal/mol; ΔE 0.5 ± 0.6 kcal/mol
3. CC1=CC(C)=NCC1C; barrier 61.3 ± 0.6 kcal/mol; ΔE -10.5 ± 0.6 kcal/mol

* * *

From C=C[C@](C)(O)[C@H](C)F
1. C=CC(C)(O)C=C.F; barrier 58.2 ± 0.6 kcal/mol; ΔE 18.4 ± 0.6 kcal/mol
2. C=CC(=C)C(C)F.O; barrier 71.4 ± 0.6 kcal/mol; ΔE 13.7 ± 0.6 kcal/mol
3. C[C@H](F)[C@@]1(C)O[C@H]1C; barrier 71.9 ± 0.6 kcal/mol; ΔE 8.7 ± 0.6 kcal/mol
4. C=C=C(C)C(C)F.O; barrier 79.6 ± 0.6 kcal/mol; ΔE 25.4 ± 0.6 kcal/mol
5. C.C=CC(=O)C(C)F; barrier 86.1 ± 0.6 kcal/mol; ΔE 10.4 ± 0.6 kcal/mol
6. C=C.CC(=O)C(C)F; barrier 91.8 ± 0.6 kcal/mol; ΔE 14.2 ± 0.6 kcal/mol
7. C=CC(C)=O.CCF; barrier 93.3 ± 0.6 kcal/mol; ΔE 12.1 ± 0.6 kcal/mol

* * *

From C=C=C(O)C(=O)CO
1. C=CC1(O)OCC1=O; barrier 52.0 ± 2.0 kcal/mol; ΔE -0.7 ± 0.3 kcal/mol
2. C#C/C(O)=C(\O)CO; barrier 52.6 ± 0.3 kcal/mol; ΔE 15.7 ± 0.3 kcal/mol
3. CC1=C(O)C(=O)CO1; barrier 57.7 ± 0.3 kcal/mol; ΔE -30.7 ± 0.4 kcal/mol
4. C=C=C(O)/C(O)=C\O; barrier 77.3 ± 0.3 kcal/mol; ΔE 15.7 ± 0.3 kcal/mol
5. C=C=C=O.O=CCO; barrier 110.1 ± 0.4 kcal/mol; ΔE 29.3 ± 0.3 kcal/mol

* * *

From C/C=C(\[SiH2]C)C(S)NC
1. C/C=C(\[SiH2]C)C([S-])[NH2+]C; barrier 30.2 ± 0.6 kcal/mol; ΔE 14.0 ± 0.6 kcal/mol

* * *

From PC(S)/C=C\Br.PO[C@]12C[C@H]1N2
1. P[C@H](S)[C@@H](CBr)PO[C@]12C[C@H]1N2; barrier 31.9 ± 0.9 kcal/mol; ΔE -30.5 ± 0.8 kcal/mol

* * *

From C#CC(O)(C=C)CC
1. C#C.C=C=C(O)CC; barrier 68.5 ± 0.3 kcal/mol; ΔE 36.1 ± 0.3 kcal/mol
2. C#C/C(C=C)=C\C.O; barrier 69.5 ± 0.3 kcal/mol; ΔE 4.6 ± 0.3 kcal/mol
3. C#C[C@]1(CC)O[C@@H]1C; barrier 69.6 ± 0.3 kcal/mol; ΔE 5.8 ± 0.3 kcal/mol
4. C#C[C@]1(CC)O[C@H]1C; barrier 70.5 ± 0.3 kcal/mol; ΔE 7.1 ± 0.3 kcal/mol
5. C#C.C=CC(=O)CC; barrier 74.8 ± 0.3 kcal/mol; ΔE 10.2 ± 0.3 kcal/mol
6. C#CC(=O)CC.C=C; barrier 89.3 ± 0.3 kcal/mol; ΔE 13.0 ± 0.3 kcal/mol
7. C#CC(=O)C=C.CC; barrier 89.7 ± 0.3 kcal/mol; ΔE 10.2 ± 0.3 kcal/mol

* * *

From C/N=C1\C(=O)CC1C
1. C=NC1=C(O)CC1C; barrier 42.3 ± 0.6 kcal/mol; ΔE 9.7 ± 0.6 kcal/mol
2. C=CCC(O)=C=NC; barrier 62.2 ± 0.6 kcal/mol; ΔE 25.5 ± 0.6 kcal/mol
3. C=NC(=C=O)C(C)C; barrier 76.1 ± 0.6 kcal/mol; ΔE 6.5 ± 0.6 kcal/mol
4. C/N=C1\C(O)=CC1C; barrier 81.2 ± 0.6 kcal/mol; ΔE 11.5 ± 0.6 kcal/mol